Computed reactions and their energies (gas phase, electronic energies; reactants and products apart)

Reactions of C#[N+][O-].O=C(O)CC1CC1
- O=C(O)C[C@H]1C[C@H]1/C=N\O: energy change -1.51 ± 0.03 eV  (addition)
- O=C(CC1CC1)O/N=C\O: energy change -1.22 ± 0.03 eV
- C=NOC1(CC(=O)O)CC1: energy change -1.05 ± 0.03 eV  (addition)
- C#N.O=C(CC1CC1)[OH+][O-]: energy change +3.06 ± 0.03 eV  (substitution at oxygen)
- C#N.C=CCC(=O)O.C=O: energy change -1.45 ± 0.03 eV  (loss of formaldehyde)

---

Reactions of COCC(=O)O.c1ccoc1
- COCC(=O)OC1C=CCO1: energy change +0.04 ± 0.02 eV  (addition)
- COCC(=O)OC1C=COC1: energy change +0.07 ± 0.02 eV  (addition)
- COC[C@]1(O)O[C@H]2C=C[C@@H]1O2: energy change +0.75 ± 0.02 eV  ([4+2] cycloaddition)
- COCC(=O)OC1CC=CO1: energy change -0.06 ± 0.02 eV  (addition)
- COC[C@]1(O)O[C@@H]2C=C[C@H]1O2: energy change +0.74 ± 0.02 eV  ([4+2] cycloaddition)
- CO/C=C(\O)OC1C=COC1: energy change +1.18 ± 0.02 eV  (addition)
- CO/C=C(\O)OC1CC=CO1: energy change +0.93 ± 0.02 eV  (addition)
- COCC(=O)c1ccco1.O: energy change +0.21 ± 0.02 eV
- COCC(O)(O)c1ccco1: energy change -0.13 ± 0.02 eV  (addition)
- COCC(O)(O)c1ccoc1: energy change -0.14 ± 0.02 eV  (addition)

---

Reactions of C=C(C)CC(=O)O.c1ccoc1
- C=C(C)CC(=O)OC1CC=CO1: energy change -0.06 ± 0.02 eV  (addition)
- C=C(CC(=O)O)CC1CC=CO1: energy change -0.25 ± 0.02 eV  (addition)
- C=C(CC(=O)O)CC1C=COC1: energy change -0.16 ± 0.02 eV  (addition)
- C=C(C)C[C@H]1C=CO[C@H]1C(=O)O: energy change -0.14 ± 0.02 eV
- CC(C)(CC(=O)O)c1ccoc1: energy change -1.08 ± 0.02 eV  (addition)

---

Reactions of O=C(O)Cc1ccncc1.c1ccoc1
- O=C(Cc1ccncc1)OC1CC=CO1: energy change -0.05 ± 0.05 eV  (addition)